Addition: 6 computed examples (gas phase, no zero-point energy; relative to separate molecules; closed-shell steps only; machine-learned potential, ±3 kJ/mol)

barrier, reaction energy in kJ/mol
C=CC(=N)CF.CC1CCN=N1 | C=CC(N)(CF)N1CCC(C)=N1 | 132 | -83
C=NPCCN.CB(N)O | CB(O)NCNPCCN | 204 | -73
CSCSC.N=C1CC=CN1 | CSCSCC1[CH-][NH2+]C(=N)C1 | 379 | 205
C=CCC(=N)N.CC1=CON1Cl | C=CCC(N)(N)C1ON(Cl)C1=C | 148 | -49
C=C=C=CS.CNCCSN | CNCCSNCC#CCS | 184 | -90
CC1(P)CC1.O=C1[C@@H]2C[C@H]12 | CC1(PO[C@@H]2[C@H]3C[C@H]32)CC1 | 214 | -88